Easiest reactions found, calculated (gas phase, no zero-point energy; reactants and products apart; closed-shell steps only)

C=CC(=C)OC.O=CCO

| product | barrier (kcal/mol) | reaction energy (kcal/mol) |
|---|---|---|
| COC1=CCOC(CO)C1 | 23 ± 1 | -24 ± 1 |
| C=CC(C)(OC)O/C=C/O | 40 ± 1 | -3 ± 1 |
| C=CC(C)(OC)OCC=O | 46 ± 1 | -14 ± 1 |
| C/C=C(/CC(=O)CO)OC | 61 ± 1 | -26 ± 1 |

* * *

C=CC(=C)OC.COCCO

| product | barrier (kcal/mol) | reaction energy (kcal/mol) |
|---|---|---|
| C=C(CCOCCOC)OC | 57 ± 1 | -10 ± 1 |
| C/C=C(\CC(CO)OC)OC | 58 ± 2 | -20 ± 1 |
| C=CC(COCCOC)OC | 83 ± 1 | -3 ± 1 |

* * *

C=CC(=C)OC.OCOC(F)(F)F

| product | barrier (kcal/mol) | reaction energy (kcal/mol) |
|---|---|---|
| C=C(OC)C(C)OCOC(F)(F)F | 53 ± 1 | -14 ± 1 |

* * *

C=CN(C)C.CO

| product | barrier (kcal/mol) | reaction energy (kcal/mol) |
|---|---|---|
| COC(C)N(C)C | 36 ± 1 | -17 ± 1 |
| C=COC.CNC | 47 ± 1 | +5 ± 1 |
| COCCN(C)C | 64 ± 1 | -10 ± 1 |
| CN(C)CCCO | 70 ± 2 | -20 ± 1 |
| CCC(O)N(C)C | 80 ± 1 | -28 ± 1 |

* * *

C=CN(C)C.OCO

| product | barrier (kcal/mol) | reaction energy (kcal/mol) |
|---|---|---|
| CC(OCO)N(C)C | 33 ± 1 | -15 ± 1 |
| CN(C)CCOCO | 67 ± 1 | -9 ± 1 |

* * *

C=CN(C)C.CC(C)(C)CO

| product | barrier (kcal/mol) | reaction energy (kcal/mol) |
|---|---|---|
| C[NH+](C)[CH-]CCC(C)(C)CO | 82 ± 1 | +44 ± 1 |
| C=CNC.CCC(C)(C)CO | 108 ± 2 | -4 ± 1 |